N#CCCN=C=S with 15 partners: lowest calculated barriers found (gas phase, no zero-point energy; relative to separate molecules; closed-shell steps only; ±0.7 kcal/mol)

| partner | products | barrier (kcal/mol) | reaction energy (kcal/mol) |
|---|---|---|---|
| diazomethane | N#CCC/N=C1/CN=NS1 | 12.1 | -19.9 |
| hydroxyborane | N#CCCN(BO)C=S | 14.4 | -48.8 |
| vinyl alcohol | N#CCC/N=C(\S)CC=O | 19.9 | -14.6 |
| formic acid | N=C(CCN=C=S)OC=O | 21.8 | -1.2 |
| methanethiol | CS/C(S)=N\CCC#N | 30.7 | -7.0 |
| ethanol | CCOC(=S)NCCC#N | 31.5 | -23.4 |
| dimethylborane | CBS/C(C)=N/CCC#N | 31.8 | -24.2 |
| cyclopentadiene | N#CC/C=N\C(=S)C1CC=CC1 | 35.4 | -5.6 |
| N,N-dimethylvinylamine | CC(C(=S)/N=C/CC#N)N(C)C | 35.5 | -6.0 |
| hydrogen fluoride | N#CCCNC(F)=S | 37.8 | -10.0 |
| boron trifluoride | N#CCC/N=C(\F)SB(F)F | 39.7 | 26.0 |
| 1-methoxybutadiene | CO/C=C\C(C)N=C=CCN=C=S | 40.3 | 6.9 |
| hydrogen cyanide | N=CN=C=CCN=C=S | 45.2 | 19.4 |
| methylamine | CNC(=N)CCN=C=S | 48.1 | -17.6 |
| trimethylphosphine | CP(C)C/C(S)=N\CCC#N | 74.3 | -5.8 |